Isomers, calculated energies in kJ/mol (gas phase, electronic energies; best shapes found; ±2 kJ/mol)

isomer,energy
CC(=O)N1CCCC1,0
C=C(O)N1CCCC1,104
C=C([O-])[NH+]1CCCC1,169

---

isomer,energy
CN(N)C(=N)/C=N/N,0
CN(N)C1=CN(N)N1,202
CN(N)C1C=[N+]([NH-])N1,246

---

isomer,energy
C[C@H]1C[C@H](C)[C@](C)(N)O1,0
C[C@H]1C[C@](C)(N)[C@H](C)O1,23
C/C=C/[C@](C)(N)[C@H](C)O,68
C=C[C@@](C)(N)C[C@H](C)O,78
C=CC[C@](C)(N)[C@H](C)O,80

---

isomer,energy
C[Si](O)(CF)OC=S,0
C[Si](O)(CF)SC=O,20
C[Si]([O-])(CF)[OH+]C=S,235

---

isomer,energy
CC#C/C=C(/C)N,0
C/C=C1\C=C(N)C1,7
CC=C=CC(C)=N,12
C=C(N)C=C=CC,26

---

isomer,energy
C/C=C(\C(=N)CN)C(C)N,0
C/C=C1/[C@H](C)N[C@]1(N)CN,34
C[C@@H]1NC[C@@]2(N)N[C@@H](C)[C@H]12,119

---

isomer,energy
C=CC1(N)OC(CS)=NC1=N,0
C=CC(N)(C#N)OC(=N)CS,47
C[C@H]1N[C@@]1(C#N)OC(=N)CS,97

---

isomer,energy
CCN(C)C1(C)CCS1,0
CCN(C)/C(C)=C/CS,7
CCN(C)[C@H](C)[C@H]1CS1,14
C=C([CH-]CS)[NH+](C)CC,213

---

isomer,energy
C=C/C([SiH3])=C(\C)Cl,0
C=C/C([SiH3])=C(/C)Cl,6
CC1=C([SiH3])C(Cl)C1,12
CC1(Cl)CC=C1[SiH3],20
[SiH3][C@]12CC[C@@]1(Cl)C2,51
C[C@]1(Cl)[C@H]2C[C@]21[SiH3],75

---

isomer,energy
C=C(Cl)C(=O)/C(C)=C\C,0
C=C/C(C)=C(\O)C(=C)Cl,26
C=C[C@]1(C)C(=O)[C@@]1(C)Cl,97